Calculated relative energies of isomers, kcal/mol (gas phase, electronic energies; best shapes found; from a machine-learned potential)

BO/[N+]([O-])=C\CC1CO1  0
[BH3-]O[N+](=O)/C=C/C1CO1  37 ± 1
[BH3-]O[N+]1=C[C@@H]([C@H]2CO2)O1  56 ± 1
[BH3-]O/[N+](O)=C/[C@H]1[C@H]2O[C@@H]12  72 ± 1
[BH3-]O/[N+]([O-])=C/CC1=[O+]C1  99 ± 1

CC1=NN(CP)C(S)N1  0
CC1=N[NH+](CP)C(S)[N-]1  20 ± 1
CC1=[NH+]C([S-])N(CP)N1  23 ± 1
CC1=NN(CP)C([S-])[NH2+]1  30 ± 1
C[C@@H]1N=[N+](CP)[C@@H]([S-])N1  30 ± 1

O=C1OCC2CP12  0
C=CCP1OC1=O  18 ± 1
OC1=PCC=CO1  19 ± 1
O=CC1CP1C=O  22 ± 1
C=CCOC1=PO1  59 ± 2

C[C@@H]1CSC[C@H]1CO  0
CSCC1CCOC1  12 ± 1
C=CC(CO)CSC  20 ± 1
CSC[C@@H]1CO[C@H]1C  26 ± 1